Computed reactions and their energies (gas phase, electronic energies; products apart; machine-learned potential, ±0.7 kcal/mol)

CCC[C:1](CCl)([NH2:2])[C:3](=O)C=[S:4]>>CCC[C:1](CCl)=[NH:2].O=[C:3]=C[SH:4]
broken C1–C3, N2–H5; formed S4–H5
ΔE = 20 kcal/mol

C[CH2:1]CC(N)(CCl)C(=O)[CH:2]=[S:3]>>C[C@H:1]1C[C@](N)(CCl)C(=O)[C@@H:2]1[SH:3]
broken C1–H4; formed C1–C2, S3–H4
ΔE = -21 kcal/mol

CCCC(N)(CCl)C(=[O:1])[CH:2]=S>>CCCC(N)(CCl)C([OH:1])=[C:2]=S
broken C2–H3; formed O1–H3
ΔE = 16 kcal/mol

CO[C@@:1]12[C@@H](C[C@@H](C)[NH:2]1)C[S:3]2>>CO[C:1]1=[N:2][C@H](C)C[C@H]1C[SH:3]
broken C1–S3, N2–H4; formed S3–H4
ΔE = -10 kcal/mol

CO[C@:1]12N[C@H](C)C[C@H:2]1[CH2:3][S:4]2>>CO[C:1](NC(C)C[CH:2]=[CH2:3])=[S:4]
broken C1–C2, C3–S4
ΔE = -2 kcal/mol

C[C@@H]1C[C@H]2C[S:4][C@@:3]2([O:2][CH3:1])N1>>C[C@@H]1C[C@@H](C[S:4][CH3:1])[C:3](=[O:2])N1
broken C1–O2, C3–S4; formed C1–S4
ΔE = -31 kcal/mol

C[C@@H]1C[C@H]2CS[C@@:2]2([O:1]C)[NH:3]1>>C[C@@H]1C[C@H]2CS[C:2]2=[N:3]1.C[OH:1]
broken O1–C2, N3–H4; formed O1–H4
ΔE = 25 kcal/mol

CO[C@@:1]12SC[C@@H:3]1C[C@@H](C)[NH:2]2>>CO[C:1]1=[N:2]C(C)C[CH2:3]CS1
broken C1–C3, N2–H4; formed C3–H4
ΔE = -6 kcal/mol

[O-]C(=[CH2:1])[OH:2]>>O=C([CH3:1])[O-:2]
broken O2–H3; formed C1–H3
ΔE = -24 kcal/mol

OC(=[CH2:1])[O-:2]>>OC(=[CH-:1])[OH:2]
broken C1–H3; formed O2–H3
ΔE = 53 kcal/mol